Substituent effects on [R]CCBr with nitrone, calculated (gas phase, electronic energies; relative to separate molecules; lowest routes found; from a machine-learned potential, ±0.7 kcal/mol)

R = aminomethyl: C=[N+](C)[O-].NCCCBr → CN(CBr)OCCCN

barrier relative to R = H, reaction energy (kcal/mol)
- methoxycarbonyl  -1  -17
- isopropenyl  -11  -12
- cyano  -16  -13
- H  0  -15
- aminomethyl  -19  -14
- acetyl  -17  -14
- ethynyl  -15  -15
- acetamido  -1  -12
- bromo  -15  -14
(R = H: 46 kcal/mol)